Calculated reaction path (gas phase, electronic energies; ±0.7 kcal/mol)

C=CCC(C=C)S/C=C/[SiH3] → C=CC/C=C\CC([SiH3])C=S ([3,3] sigmatropic shift)

24
reactant, positions in Å
C -0.596 -0.733 2.171
C -0.563 -1.575 1.138
C -0.807 -1.217 -0.296
S 0.749 -1.410 -1.243
C 1.761 -0.210 -0.479
C 2.901 0.254 -1.015
C -1.460 0.142 -0.549
C -2.875 0.193 -0.053
C -3.928 0.384 -0.847
Si 3.969 1.456 -0.105
H -0.375 -1.078 3.171
H -0.843 0.314 2.058
H -0.302 -2.613 1.311
H -1.433 -1.992 -0.747
H 1.430 0.111 0.504
H 3.188 -0.105 -2.000
H -0.858 0.923 -0.079
H -1.445 0.335 -1.622
H -3.033 0.042 1.008
H -3.811 0.533 -1.912
H -4.933 0.401 -0.451
H 3.267 1.846 1.135
H 4.227 2.660 -0.921
H 5.277 0.867 0.247

24
transition state, 26.8 kcal/mol above the reactant
C 1.017 -0.609 0.911
C 0.212 -1.514 0.214
C -0.880 -1.122 -0.560
S 0.319 -0.381 -2.388
C 1.220 0.680 -1.463
C 2.188 0.207 -0.567
C -1.737 0.076 -0.225
C -2.797 -0.307 0.768
C -4.102 -0.250 0.508
Si 3.286 1.421 0.342
H 1.820 -1.002 1.520
H 0.591 0.310 1.286
H 0.612 -2.503 0.032
H -1.404 -1.909 -1.091
H 0.872 1.705 -1.363
H 2.623 -0.749 -0.837
H -1.116 0.879 0.177
H -2.207 0.456 -1.131
H -2.455 -0.670 1.731
H -4.466 0.100 -0.449
H -4.839 -0.544 1.243
H 3.109 2.768 -0.232
H 4.698 1.010 0.220
H 2.941 1.475 1.779

24
product, -0.2 kcal/mol relative to the reactant
C 1.143 -0.358 0.550
C 0.132 -1.406 0.192
C -1.178 -1.229 -0.003
S 1.949 -0.014 -3.351
C 1.496 0.335 -1.837
C 2.154 -0.135 -0.592
C -1.955 0.049 0.131
C -2.990 -0.049 1.213
C -4.301 0.062 1.009
Si 3.425 1.181 -0.102
H 1.689 -0.668 1.444
H 0.657 0.588 0.794
H 0.535 -2.402 0.045
H -1.770 -2.096 -0.275
H 0.655 1.013 -1.678
H 2.714 -1.049 -0.805
H -1.286 0.884 0.344
H -2.453 0.271 -0.815
H -2.619 -0.239 2.215
H -4.699 0.245 0.019
H -5.009 -0.022 1.821
H 2.725 2.473 0.051
H 4.466 1.295 -1.138
H 4.022 0.801 1.194

Changing bonds at start, saddle and product (Å; atoms numbered as listed): C3–S4 1.83, 2.31, 4.74; C1–C6 4.83, 2.06, 1.54